[1,5] hydrogen shift, calculated reaction energy (electronic energies, gas phase; closed-shell steps only; ±0.6 kcal/mol)

reaction energy in kcal/mol
CC1CC(N=O)=C(NO)O1>>CC1CC(=N/O)/C(=N/O)O1  -17.8
C/C(O)=C/C(=S)S>>CC(=O)C=C(S)S  5.5
C=C=C(F)/N=C(/Cl)NO>>C=C/C(F)=N\C(Cl)=N\O  -32.2
S/C=C\C1=CCC1>>S=CC=C1CCC1  -4.7
C=C(CB(N)OC)/N=C\O>>COB(N)C/C(C)=N/C=O  -8.3
CCC1=NCC=C1COC>>CCC1=C(COC)CC=N1  2.9
CCC#[N+]COC>>CC=C=NC[OH+]C  33.9
BrC1=CSCC=C1>>BrC1=CC=CSC1  -1.4
BNC#C/C(C=C)=C(/Br)NS>>BNC#CC(=C/C)/C(Br)=N/S  -7.7
C/C=C1\C=NCC1>>C=CC1=CNCC1  4.7